Loss of propene, calculated (gas phase, electronic energies; products apart; closed-shell steps only)

(barrier, reaction energy; kcal/mol)
CCC(=S)C(=O)C(C)C | C=CC.CCC(=S)C=O | 80.4 ± 0.7 | +30.0 ± 0.6
CCOC#CC(C)C | C#COCC.C=CC | 106.5 ± 0.3 | +26.9 ± 0.3
C=CCC(C)(S)N=O | C=CC.CC(=S)N=O | 40.1 ± 0.6 | +23.6 ± 2.1
C=NC(S)CCC | C/N=C/S.C=CC | 56.1 ± 0.5 | +19.9 ± 0.5
CCCN=C=S | C=CC.N#CS | 49.2 ± 0.4 | +30.0 ± 0.4
CC(C)CN=C=S | C=CC.C=NC=S | 73.7 ± 0.5 | +48.6 ± 0.5
CCCN=C=S | C=CC.N=C=S | 70.0 ± 0.4 | +21.6 ± 0.4
C=C(C)C(C)(Cl)/N=C(\N)NC | C=CC.CNC(=N)/N=C(\C)Cl | 66.1 ± 0.8 | +23.2 ± 0.8
C=CCCBN | C=BN.C=CC | 74.7 ± 0.4 | +41.2 ± 0.4
CC(C)OC(C)[SiH2]Cl | C=CC.CC(O)[SiH2]Cl | 68.3 ± 0.6 | +19.0 ± 0.6
C=CC[C@H](O)[C@H](OC)C(=O)O | C=CC.COC(C=O)C(=O)O | 47.4 ± 0.4 | +18.2 ± 0.4
CC(C)OCOCP | C=CC.OCOCP | 68.2 ± 0.6 | +16.8 ± 0.6